Computed activation energies (gas phase, no zero-point energy; closed-shell steps only; from a machine-learned potential, ±0.6 kcal/mol)

reactant: OC1CCC/C1=[C:2](\[CH3:1])[F:3]
product: OC1CCCC1=[C:2]=[CH2:1].[FH:3]
bonds: broken C1–H4, C2–F3; formed F3–H4
barrier: 64.5 kcal/mol

reactant: C/C(F)=C1\CC[CH2:1][CH:2]1[OH:3]
product: C/C(F)=C1\CC[CH:1]=[CH:2]1.[OH2:3]
bonds: broken C1–H4, C2–O3; formed O3–H4
barrier: 67.5 kcal/mol

reactant: C/[C:1](F)=[C:2]1\CCCC1[OH:3]
product: C[C@@H:1](F)[C@:2]12CCC[C@H]1[O:3]2
bonds: broken O3–H4; formed C1–H4, C2–O3
barrier: 74.6 kcal/mol

reactant: C/C(F)=[C:1]1\CCC[CH:2]1[OH:3]
product: C/C(F)=[CH:1]\CCC[CH:2]=[O:3]
bonds: broken C1–C2, O3–H4; formed C1–H4
barrier: 83.4 kcal/mol